Calculated relative energies of isomers, kJ/mol (electronic energies, gas phase; best shapes found; from a machine-learned potential, ±3 kJ/mol)

C[C@@H]1CC(=N)C[C@H](F)C1 < CC1=C[C@@H](N)C[C@H](F)C1 < C[C@H]1C[C@@H](F)C[C@@H]2N[C@H]12
0, 28, 82

OCN1CNC(F)=CC1F < F[C@H]1NCN2CO[C@H]1[C@@H]2F < N=C[C@H]1OCN(CF)[C@H]1F < F/C=N\CN1C[OH+][CH-]C1F
0, 9, 37, 352